[R]C=CO with hydroxyborane (addition): calculated barriers for 6 substituents R (electronic energies, gas phase; relative to separate molecules; lowest routes found; ±2 kJ/mol)

R = 2-hydroxyethyl: BO.O/C=C/CCO → OBC(O)CCCO

barrier, reaction energy (kJ/mol)
- trifluoromethyl  107  -140
- methylthio  83  -121
- methyl  63  -129
- methoxy  59  -150
- propynyl  97  -120
- 2-hydroxyethyl  76  -118